Computed reactions and their energies (gas phase, no zero-point energy; ±0.6 kcal/mol)

Start: C/C=C(/N)[C@@H]1N[C@H]1C

| product | reaction energy (kcal/mol) | kind |
|---|---|---|
| C/C=[NH+]\[CH-]/C(N)=C\C | +14.2 | ring opening |
| CCC(=N)[C@@H]1N[C@H]1C | -3.1 | [1,3] hydrogen shift |
| C/[C-]=C(/[NH3+])[C@@H]1N[C@H]1C | +67.5 | [1,3] hydrogen shift |
| C=CC(N)/C(N)=C\C | -4.6 |  |
| C=C/C(N)=C/NCC | -6.8 |  |